Calculated reactions, lowest barriers found (electronic energies, gas phase; closed-shell steps only; from a machine-learned potential)

reaction, barrier, reaction energy (kJ/mol)
C/N=C(\C)O>>CNC(C)=O,133 ± 2,-55 ± 1
C=CC/C(=N/C)c1ccc(C#N)cc1>>C/N=C1/C[C@@H]2C[C@H]3C=C(C#N)[C@@H]2C=C13,299 ± 4,227 ± 4
C=CC/C(=N/C)c1ccc(C#N)cc1>>C=C1C/C(=N/C)C2=CC1C(C#N)=CC2,426 ± 4,256 ± 4